Calculated reactions, lowest barriers found (gas phase, electronic energies; relative to separate molecules; products apart, ions in contact; closed-shell steps only)

Reactions of C=NC1(CBr)CCCO1

| product | reaction energy (eV) | barrier (eV) | kind |
|---|---|---|---|
| C/N=C(/CBr)CCC=O | +0.12 ± 0.03 | 2.10 ± 0.03 |  |
| BrCC1=CCCO1.C=N | +1.08 ± 0.03 | 3.13 ± 0.03 |  |
| C=N/C(=C/CCO)CBr | +0.66 ± 0.03 | 3.57 ± 0.03 |  |
| C=CCC(O)(CBr)N=C | +0.42 ± 0.03 | 3.79 ± 0.03 |  |

* * *

Reactions of CNC(C)(N)N.NCC(=O)CF

| product | reaction energy (eV) | barrier (eV) | kind |
|---|---|---|---|
| CN[C@](C)(N)N[C@@](O)(CN)CF | -0.57 ± 0.04 | 1.54 ± 0.04 | addition |
| CF.CNC(C)(N)NC(=O)CN | -0.69 ± 0.04 | 2.95 ± 0.04 |  |

* * *

Reactions of C#CC(F)(Cl)/C(C)=N\C

| product | reaction energy (eV) | barrier (eV) | kind |
|---|---|---|---|
| C=N[C@]1(C)C(=C)[C@]1(F)Cl | +0.17 ± 0.03 | 1.99 ± 0.03 |  |
| C#C/C(F)=C(/C)N=C.Cl | +0.42 ± 0.03 | 2.11 ± 0.03 | loss of hydrogen chloride |
| C#C/C(F)=C(\C)N=C.Cl | +0.42 ± 0.03 | 2.15 ± 0.03 | loss of hydrogen chloride |
| C/N=C(/C)C(F)=C=CCl | -0.19 ± 0.03 | 2.23 ± 0.03 | [1,3] shift of a group |
| C/N=C(/C)C(Cl)=C=CF | -0.13 ± 0.03 | 2.82 ± 0.03 | [1,3] shift of a group |
| C#CC(F)(Cl)C(=C)NC | -0.01 ± 0.03 | 2.85 ± 0.03 | [1,3] hydrogen shift |
| C#C/C(Cl)=C(\C)N=C.F | +0.16 ± 0.03 | 3.01 ± 0.03 | loss of hydrogen fluoride |
| C=C=C(F)Cl.C=C=NC | +1.33 ± 0.03 | 3.04 ± 0.03 |  |

* * *

Reactions of O=C=C1O[Si@H]2CS[C@@H]1C2

| product | reaction energy (eV) | barrier (eV) | kind |
|---|---|---|---|
| [O-]/C=C1/O[Si@H]2C=[S+][C@@H]1C2 | +0.78 ± 0.09 | 2.50 ± 0.03 | [1,5] hydrogen shift |
| O=CC12O[Si-]3CC1[S+]2C3 | +0.76 ± 0.03 | 3.61 ± 0.03 |  |
| CSC1C=[SiH]OC1=C=O | +2.06 ± 0.03 | 4.11 ± 0.03 |  |

* * *

Reactions of C=C1CSC[C@H](N)[C@H]1C

| product | reaction energy (eV) | barrier (eV) | kind |
|---|---|---|---|
| C=C(C)[C@H](C)[C@@H](N)C=S | +0.86 ± 0.03 | 2.34 ± 0.03 |  |
| C/C=C(/C)CSCC=N | +0.65 ± 0.03 | 2.38 ± 0.03 |  |
| C=C1CSCC=C1C.N | +0.50 ± 0.03 | 3.22 ± 0.03 | loss of ammonia |
| C[C@H]1[C@H]2C[C@H]2SC[C@@H]1N | +0.42 ± 0.03 | 3.38 ± 0.03 |  |
| C=C(CC)CSCC=N | +0.76 ± 0.03 | 4.29 ± 0.03 |  |

* * *

Reactions of C/C(S)=C\P.CC(=S)N1CN1

| product | reaction energy (eV) | barrier (eV) | kind |
|---|---|---|---|
| C[C@H](S[C@](C)(S)C=P)N1CN1 | -0.37 ± 0.03 | 0.97 ± 0.03 | addition |
| CC(=S)[C@H](P)S[C@H](C)N1CN1 | -0.67 ± 0.03 | 1.03 ± 0.03 | addition |
| CC(=S)[C@H](P)[C@](C)(S)N1CN1 | -0.64 ± 0.03 | 1.22 ± 0.04 | addition |
| C/C(=C\P)SC(C)(S)N1CN1 | -0.42 ± 0.03 | 1.31 ± 0.03 | addition |

* * *

Reactions of C#CS.CP(C)NS

| product | reaction energy (eV) | barrier (eV) | kind |
|---|---|---|---|
| C#C[S-].C[PH](C)=[NH+]S | +0.20 ± 0.03 | 0.23 ± 0.02 | hydrogen transfer between molecules |

* * *

Reactions of C=C1CPC1=C.O=C1NC1CF

| product | reaction energy (eV) | barrier (eV) | kind |
|---|---|---|---|
| FC[C@H]1N[C@]12CC1=C(CO2)PC1 | -1.36 ± 0.04 | 0.95 ± 0.04 | [4+2] cycloaddition |
| FC[C@H]1N[C@]12CC1=C(CO2)CP1 | -1.37 ± 0.04 | 1.11 ± 0.04 | [4+2] cycloaddition |
| FC[C@H]1N[C@@]12CC1=C(CO2)CP1 | -1.33 ± 0.04 | 1.38 ± 0.04 | [4+2] cycloaddition |
| C=C1CP=C1CO[C@H]1N[C@H]1CF | -0.64 ± 0.04 | 1.53 ± 0.04 | addition |
| C=C1CP[C@H]1CN1C(=O)[C@@H]1CF | -0.86 ± 0.04 | 2.61 ± 0.04 | addition |